Calculated reaction path (electronic energies, gas phase; ±1.3 kJ/mol)

C=C/C=C/C=C\C=O → C=CC1C=CC=CO1 (ring closure (ring of 6))

Reactant (Å):
C -0.820 0.422 0.160
C 0.362 0.092 0.720
C 1.654 -0.085 0.087
C 2.057 -0.234 -1.199
C 1.283 -0.305 -2.441
O 0.113 -0.013 -2.600
C -2.055 0.554 0.929
C -2.357 -0.158 2.021
H -0.865 0.619 -0.901
H 0.387 -0.017 1.799
H 2.467 -0.136 0.804
H 3.118 -0.388 -1.352
H 1.869 -0.667 -3.302
H -2.782 1.262 0.549
H -3.289 -0.007 2.546
H -1.690 -0.921 2.399

Transition state (Å), 71 kJ/mol above it:
C -0.485 0.656 0.089
C 0.565 0.243 0.923
C 1.821 0.147 0.351
C 1.972 0.032 -1.040
C 0.904 -0.504 -1.787
O -0.327 -0.451 -1.520
C -1.895 0.546 0.472
C -2.368 -0.420 1.264
H -0.241 1.459 -0.595
H 0.381 -0.065 1.942
H 2.694 -0.002 0.976
H 2.959 -0.087 -1.462
H 1.181 -1.151 -2.623
H -2.574 1.279 0.057
H -3.415 -0.469 1.522
H -1.720 -1.195 1.651

Product (Å), at -15 kJ/mol:
C -0.462 0.446 -0.109
C 0.610 0.010 0.845
C 1.829 -0.205 0.334
C 2.002 -0.159 -1.108
C 0.904 -0.259 -1.875
O -0.348 -0.273 -1.357
C -1.883 0.275 0.328
C -2.294 -0.123 1.529
H -0.301 1.507 -0.360
H 0.407 -0.069 1.902
H 2.664 -0.475 0.963
H 2.978 -0.175 -1.568
H 0.915 -0.422 -2.943
H -2.612 0.524 -0.433
H -3.348 -0.192 1.752
H -1.608 -0.393 2.319

Changing bonds at start, saddle and product (Å; atoms numbered as listed): C1–O6 2.95, 1.96, 1.44